Isomers by computed energy, kJ/mol (gas phase, electronic energies; best shapes found; from a machine-learned potential, ±4 kJ/mol)

[O-]/C(CS)=C(/O)c1ccncc1 < [O-]/C(=C\S)C(O)c1ccncc1 < O=CC([O-])(CS)c1ccncc1 < O=C(CS)C([O-])c1ccncc1 < O=C(CS)C(O)C1=C=C[N-]C=C1 < C=C([O-])C(OS)c1ccncc1
0, 7, 38, 45, 124, 132

---

O/C=C(O)/C=N/O < O=N/C=C(\O)CO < OCC1(O)C=NO1 < OCC(O)=C=NO < O=NCC1(O)CO1
0, 69, 74, 124, 145